Isomers, calculated energies in kJ/mol (gas phase, electronic energies; best shapes found; from a machine-learned potential, ±2 kJ/mol)

| isomer | energy |
|---|---|
| C[C@@H]1SC(=S)[C@H]1F | 0 |
| C[C@@H](F)[C@H]1SC1=S | 32 |
| CC(S)C(F)=C=S | 97 |